Loss of hydrogen: 10 computed examples (gas phase, electronic energies; products apart; closed-shell steps only; machine-learned potential)

(barrier, reaction energy; kJ/mol)
COC(C)(F)OC(S)=C=N | COC(C)(F)OC(=S)C#N.[H][H] | 230 ± 3 | 12 ± 3
[BH3-][O+](C)COCSC | C[O+]1[BH2-]CSCOC1.[H][H] | 183 ± 2 | 40 ± 2
CN[SiH](C)C | CN=[Si](C)C.[H][H] | 334 ± 1 | 224 ± 2
NC(S)N1CCC1 | NC(=S)N1CCC1.[H][H] | 274 ± 2 | 21 ± 2
C[SiH2]CCN(O)Br | C[SiH]1CCN(Br)O1.[H][H] | 177 ± 2 | -39 ± 2
CBB(C)C(C)(O)CC | CCC1(C)OB(C)B1C.[H][H] | 146 ± 3 | -8 ± 3
CBO/C(OC=O)=C(\O)Br | CB1OC(Br)=C(OC=O)O1.[H][H] | 138 ± 3 | -87 ± 3
BOC(C)(C)C=C | CC1(C)C=CBO1.[H][H] | 175 ± 2 | -2 ± 2
CN[SiH](C)C | C[Si]1(C)CN1.[H][H] | 378 ± 2 | 199 ± 2
NOC(N)C[SiH2]CS | N[C@@H]1C[Si@H](CS)NO1.[H][H] | 233 ± 2 | 17 ± 2